Computed reactions, easiest found (gas phase, electronic energies; relative to separate molecules; products apart, ions in contact; closed-shell steps only)

product, barrier, reaction energy (eV)

# C/C(CN)=N\N.C1=C2CCSC12
C=C(CN)N(N)[C@@H]1[C@H]2CCS[C@@H]21	2.76 ± 0.04	0.34 ± 0.04  (addition)
# N=C=C(CF)N=N
N#N.NC#CCF	0.61 ± 0.02	-1.73 ± 0.02  (loss of nitrogen)
N#C/C(CF)=N\N	1.34 ± 0.02	-1.31 ± 0.02  ([1,5] hydrogen shift)
N#C[C-](CF)[N+]#N.[H][H]	1.86 ± 0.02	0.38 ± 0.02  (loss of hydrogen)
C=C(C#N)N=N.F	2.26 ± 0.02	-0.54 ± 0.02  (loss of hydrogen fluoride)
N=NC1(CF)C=N1	2.96 ± 0.02	0.72 ± 0.02
# C=C/C=C/C(OCOC)=[O+]\C
C=C/C=C/C(OC)=[O+]\C.C=O	2.92 ± 0.02	0.34 ± 0.02  (loss of formaldehyde)
# CN1COC1N
C/N=C/N.C=O	1.52 ± 0.02	0.11 ± 0.02  (retro-[2+2] cycloaddition)
C=NC.NC=O	1.71 ± 0.02	-0.40 ± 0.02  (retro-[2+2] cycloaddition)
CN(C=N)CO	2.68 ± 0.02	-0.80 ± 0.02
# C=C(N)/N=N/C.N=C1C(N)=C1Br
CN=[N+]=C(N)CC1(Br)C([NH-])=C1N	0.80 ± 0.09	0.16 ± 0.11  (addition)
# CC(F)(Cl)C/C(N)=C/N
C=C(F)C/C(N)=C/N.Cl	2.14 ± 0.03	0.99 ± 0.03  (loss of hydrogen chloride)
C/C(F)=C\C(N)=C\N.Cl	2.25 ± 0.03	0.82 ± 0.03  (loss of hydrogen chloride)
C/C(F)=C/C(N)=C/N.Cl	2.33 ± 0.03	0.70 ± 0.03  (loss of hydrogen chloride)
C/C(Cl)=C\C(N)=C\N.F	2.80 ± 0.03	0.63 ± 0.03  (loss of hydrogen fluoride)
C=C(F)Cl.C=C(N)CN	2.80 ± 0.03	1.50 ± 0.03
C/C(Cl)=C/C(N)=C/N.F	2.83 ± 0.03	0.56 ± 0.03  (loss of hydrogen fluoride)
C=C(Cl)C/C(N)=C/N.F	2.83 ± 0.03	0.81 ± 0.03  (loss of hydrogen fluoride)
C[C@@H](F)[C@@H](Cl)/C(N)=C/N	3.01 ± 0.03	0.08 ± 0.03
N/C=C(\N)CC(F)CCl	3.14 ± 0.03	0.19 ± 0.03
# CC1=CC(F)C1.NC1=CC=NC1
C[C@]1([C@@H]2C=C(N)C=N2)C[C@@H](F)C1	1.25 ± 0.04	-1.17 ± 0.04  (addition)
C[C@]1([C@@H]2C=NCC2=N)C[C@H](F)C1	1.40 ± 0.04	-1.01 ± 0.04  (addition)
C[C@@H]1C[C@H](F)[C@H]1[C@@H]1C=NCC1=N	1.55 ± 0.04	-1.03 ± 0.04  (addition)
C=C1C[C@@H](F)[C@@H]1[C@]1(N)CC=NC1	1.84 ± 0.04	-0.71 ± 0.04  (addition)
C=C1C[C@@H](F)[C@H]1[C@]1(N)CC=NC1	1.89 ± 0.04	-0.65 ± 0.04  (addition)
C=C1C[C@@H](F)[C@@H]1[C@H]1C=NC[C@@H]1N	2.00 ± 0.04	-0.58 ± 0.04  (addition)
CC1=C[C@@](F)([C@@]2(N)C=CNC2)C1	2.51 ± 0.04	-0.59 ± 0.04  (addition)
# C[C@@H]1OC(C)(C)[C@@H]1N=C=N
C=COC(C)(C)/C=N\C=N	2.44 ± 0.03	0.58 ± 0.03
CC(C)=CN=C=N.CC=O	2.50 ± 0.03	0.30 ± 0.03  (retro-[2+2] cycloaddition)
C/C=C\N=C=N.CC(C)=O	2.64 ± 0.03	0.15 ± 0.03  (retro-[2+2] cycloaddition)
C=C(C)[C@H](N=C=N)[C@H](C)O	2.74 ± 0.03	-0.16 ± 0.03
C[C@@H]1OC(C)(C)[C@@H]1NC#N	3.42 ± 0.04	-0.15 ± 0.03
CCOC(C)(C)/C=N/C#N	3.43 ± 0.03	-0.10 ± 0.03